Calculated reactions, lowest barriers found (gas phase, electronic energies; products apart; from a machine-learned potential, ±3 kJ/mol)

reaction, barrier, reaction energy (kJ/mol)
CSC(C)(C#N)OC=O>>C=C(C#N)SC.O=CO,190,42
CSC(C)(C#N)OC=O>>CSC(C)=C=N.O=C=O,233,0
CSC(C)(C#N)OC=O>>C=S.CC(=C=N)OC=O,233,221
CSC(C)(C#N)OC=O>>CSC(C)(O)C#N.[C-]#[O+],264,26